Calculated reactions (gas phase, electronic energies; relative to separate molecules; from a machine-learned potential, ±0.02 eV)

# C#N.C=C(C)C1CO1

| product | barrier (eV) |
|---|---|
| C=C(CC=N)C1CO1 | 1.46 |
| C/C(CC=N)=C1/CO1 | 1.74 |
| C/C(CC=N)=C1\CO1 | 1.84 |
| C=NCC(=C)C1CO1 | 1.97 |
| CC1=CCOC=NC1 | 1.99 |
| C=NC/C(C)=C1\CO1 | 2.20 |
| C=NC/C(C)=C1/CO1 | 2.26 |
| C=C(C)C(O)CC#N | 2.57 |